Computed reactions, easiest found (gas phase, electronic energies; products apart; ±0.6 kcal/mol)

N#CC([SiH3])CC(=O)O

| product | barrier (kcal/mol) | reaction energy (kcal/mol) | kind |
|---|---|---|---|
| N#C[C@H]1C[C@H](O)O[SiH2]1 | 48.7 | -20.5 |  |
| N#CC1CC(=O)O[SiH2]1.[H][H] | 49.9 | -4.2 | loss of hydrogen |
| N=C=CCC(=O)O[SiH3] | 59.2 | 5.2 |  |
| N=C1OC(=O)CC1[SiH3] | 61.3 | 1.4 |  |
| N#CCCC(=O)O[SiH3] | 70.1 | -22.3 |  |
| N#CC([SiH3])C=C(O)O | 72.9 | 24.2 | [1,3] hydrogen shift |
| CC([SiH3])C#N.O=C=O | 78.9 | -6.2 | loss of carbon dioxide |